Computed activation energies (gas phase, no zero-point energy; relative to separate molecules; closed-shell steps only)

CC1=C(S)N(O)N1C.CN(C)/C=N/S

| product | barrier (kcal/mol) | kind |
|---|---|---|
| CN(C)/C=N/S[C@@]1(C)[C@H](S)N(O)N1C | 30 ± 1 | addition |
| CN(C)CN(S)C1(C)C(=S)N(O)N1C | 33 ± 2 | addition |
| CN(C)[C]N(S)C1(C)C(S)=NN1C.O | 35 ± 1 |  |

CN(N)C#CC1C=CSC1

| product | barrier (kcal/mol) | kind |
|---|---|---|
| C[N+](=N)/[C-]=C/C1C=CSC1 | 60 ± 1 | [1,4] hydrogen shift |
| CN=C=C=C1C=CSC1.N | 61 ± 1 | loss of ammonia |
| C/C(C#CN(C)N)=C\C=S | 71 ± 1 |  |

C#CCC(C)(C)SC

| product | barrier (kcal/mol) | kind |
|---|---|---|
| C=C(C)SC.C=C=C | 61 ± 1 |  |
| C#CCC(=C)C.CS | 71 ± 1 | loss of methanethiol |

COCO[S+](C)[SiH2]Cl

| product | barrier (kcal/mol) | kind |
|---|---|---|
| CS[OH+]COC[SiH2]Cl | 62 ± 1 |  |
| C=O.CO[S+](C)[SiH2]Cl | 67 ± 1 | loss of formaldehyde |

C=C(C)NC(=O)NN=C=O

| product | barrier (kcal/mol) | kind |
|---|---|---|
| C=C(C)[NH2+]/C([O-])=N/N=C=O | 48 ± 1 | [1,3] hydrogen shift |
| C=C(C)N=C=O.NN=C=O | 50 ± 1 |  |
| C=C(C)Nc1n[nH]c(=O)o1 | 52 ± 1 |  |
| C=C(C)NC1N=NC(=O)O1 | 59 ± 1 |  |
| C=C(C)N1C(=O)NN2OC21 | 69 ± 1 |  |
| CC1=NC(NN=C=O)OC1 | 99 ± 2 |  |

C[C@@H](NO)[C@H](C)[C@@](C)(F)Cl

| product | barrier (kcal/mol) | kind |
|---|---|---|
| C/C(F)=C(/C)C(C)NO.Cl | 47 ± 1 | loss of hydrogen chloride |
| C=C(F)[C@@H](C)[C@@H](C)NO.Cl | 47 ± 1 | loss of hydrogen chloride |
| CC(=N)[C@H](C)[C@@](C)(F)Cl.O | 62 ± 1 | loss of water |
| C/C(F)=C(\C)C(C)[NH2+]O.[Cl-] | 64 ± 1 | loss of chloride |
| C/C(Cl)=C(\C)C(C)NO.F | 64 ± 1 | loss of hydrogen fluoride |
| C[C@@H](O)N[C@H](C)[C@@](C)(F)Cl | 79 ± 1 |  |
| CN[C@@H](O)[C@H](C)[C@@](C)(F)Cl | 86 ± 1 |  |